Calculated reaction energies (gas phase, no zero-point energy; products apart; closed-shell steps only; ±0.6 kcal/mol)

{
  "reactant": "C/C(=N/CS)C(C)(O)F",
  "reactions_kcal_mol": [
    {
      "product": "CC(=O)/C(C)=N\\CS.F",
      "reaction_energy": 8.2,
      "type": "loss of hydrogen fluoride"
    },
    {
      "product": "C/C=N/CS.CC(=O)F",
      "reaction_energy": 2.0
    }
  ]
}

* * *

{
  "reactant": "C=C(C)CC(=N)[O-]",
  "reactions_kcal_mol": [
    {
      "product": "C=C([CH2-])CC(N)=O",
      "reaction_energy": 18.4,
      "type": "[1,5] hydrogen shift"
    },
    {
      "product": "C[C-]1CNC(=O)C1",
      "reaction_energy": 29.5,
      "type": "ring closure (ring of 5)"
    },
    {
      "product": "C=C(C)/C=C(/N)[O-]",
      "reaction_energy": 3.3,
      "type": "[1,3] hydrogen shift"
    },
    {
      "product": "[CH-]=C(C)CC(N)=O",
      "reaction_energy": 36.6,
      "type": "[1,5] hydrogen shift"
    }
  ]
}

* * *

{
  "reactant": "C#CN/C(=N/C)OC(O)O",
  "reactions_kcal_mol": [
    {
      "product": "C=C=N.CN=C=O.O=CO",
      "reaction_energy": -15.2
    },
    {
      "product": "C#CN/C(O)=N/C.O=CO",
      "reaction_energy": -2.9,
      "type": "loss of formic acid"
    },
    {
      "product": "C#C/N=C(/NC)OC(O)O",
      "reaction_energy": -11.1,
      "type": "[1,3] hydrogen shift"
    },
    {
      "product": "C#CN/C(=N/C)OC=O.O",
      "reaction_energy": 4.1,
      "type": "loss of water"
    }
  ]
}

* * *

{
  "reactant": "CCNC/C=C(\\Cl)S/C=C\\N",
  "reactions_kcal_mol": [
    {
      "product": "CCNC/C=C\\Cl.N=CC=S",
      "reaction_energy": 24.3
    }
  ]
}